Easiest computed reactions found for CC#C[SiH2]Cl, by partner (gas phase, electronic energies; reactants and products apart; from a machine-learned potential, ±3 kJ/mol)

| partner | products | barrier (kJ/mol) | reaction energy (kJ/mol) |
|---|---|---|---|
| 1,3-butadiene | CC1=C([SiH2]Cl)CC=CC1 | 97 | -203 |
| boron trifluoride | CC#C[SiH](F)Cl.FBF | 111 | -12 |
| phenol | C/C=C(\[SiH2]Cl)C1C=CC=CC1=O | 156 | -37 |
| methyl vinyl ether | C=C=C(CCOC)[SiH2]Cl | 162 | -67 |
| phosphine | C/C=C(/P)[SiH2]Cl | 197 | -118 |
| ethanol | CC#C[SiH](Cl)OCC.[H][H] | 137 | -99 |
| nitrone | CC1=C([SiH2]Cl)CN(C)O1 | 42 | -183 |
| pyrrole | CC1=C([SiH2]Cl)[C@H]2C=C[C@@H]1N2 | 119 | -1 |
| N,N-dimethylvinylamine | C=C=C([SiH2]Cl)C(C)N(C)C | 135 | -61 |
| cyclopentadiene | CC1=C([SiH2]Cl)[C@H]2C=C[C@@H]1C2 | 78 | -113 |